Computed reactions, easiest found (gas phase, no zero-point energy; reactants and products apart; closed-shell steps only; ±2 kJ/mol)

C=CCCS.FB(F)F
→ C=CCCF.FB(F)S: ΔE 155 kJ/mol, barrier 268 kJ/mol

* * *

FB(F)F.FC(F)(F)OCS
→ F.FB(F)SCOC(F)(F)F: ΔE 82 kJ/mol, barrier 140 kJ/mol
→ FB(F)OCS.FC(F)(F)F: ΔE 20 kJ/mol, barrier 315 kJ/mol

* * *

CSCS.FB(F)F
→ C[SH+]CS[B-](F)(F)F: ΔE 56 kJ/mol, barrier 110 kJ/mol  (addition)
→ CSCSB(F)F.F: ΔE 77 kJ/mol, barrier 138 kJ/mol
→ C[SH+]C(S)[B-](F)(F)F: ΔE 86 kJ/mol, barrier 243 kJ/mol  (addition)
→ F.FB(F)CSCS: ΔE 132 kJ/mol, barrier 261 kJ/mol